Loss of propene, calculated reaction energy (electronic energies, gas phase; products apart, ions in contact; closed-shell steps only; machine-learned potential)

(reaction energy; kJ/mol)
C=CCSCBr | C=CC.S=CBr | +96 ± 2
C=CCC(O)/C=C/C | C/C=C/C=O.C=CC | +42 ± 1
C=C(P)OC(C)C | C=CC.CC(=O)P | +33 ± 2
CC(C)C=[NH2+] | C=CC.C=[NH2+] | +130 ± 1
C#CC(O)([SiH3])CCC | C=C=C(O)[SiH3].C=CC | +78 ± 2
CC(C)S/C(Cl)=C\CF | C=CC.FC/C=C(\S)Cl | +113 ± 3
C=C(P)OC(C)C | C=C(O)P.C=CC | +79 ± 2
CCCO[C@H](Br)[C@](O)(Cl)OC | C=CC.CO[C@@](O)(Cl)[C@H](O)Br | +63 ± 3
CC(C)OC(N)C=N | C=CC.N=CC(N)O | +78 ± 2
CCCOC(C)(C)[SiH3] | C=CC.CC(C)(O)[SiH3] | +60 ± 2